Computed reactions, easiest found (gas phase, electronic energies; products apart)

# COC(Cl)(CN)CP

| product | barrier (kJ/mol) | reaction energy (kJ/mol) | kind |
|---|---|---|---|
| CO/C(=C/P)CN.Cl | 142 ± 2 | 71 ± 2 | loss of hydrogen chloride |
| CO.NC/C(Cl)=C\P | 304 ± 2 | 93 ± 2 | loss of methanol |
| CO.NC/C(Cl)=C/P | 315 ± 2 | 87 ± 2 | loss of methanol |
| C.C=P.NCC(=O)Cl | 318 ± 2 | 77 ± 2 |  |
| CO.N/C=C(\Cl)CP | 323 ± 2 | 63 ± 2 | loss of methanol |
| CPCC(O)(Cl)CN | 368 ± 9 | -72 ± 2 |  |